Ring opening: 13 computed examples (gas phase, no zero-point energy; closed-shell steps only)

(barrier, reaction energy; kcal/mol)
CC1C=c2occ(F)c2=C=N1 | C/C=C/c1occ(F)c1C#N | 1.0 ± 2.1 | -61.0 ± 2.2
NN1OOSC(=S)C1=C=S | NN([O-])C(=C=S)C(=S)[S+]=O | 3.2 ± 0.7 | -30.4 ± 2.1
CSC1=CNC1N | CS/C(C=N)=C\N | 12.9 ± 0.5 | -23.8 ± 0.5
FC#CC#CN1NS1 | FC#CC#C/N=[NH+]/[S-] | 18.9 ± 2.2 | -21.5 ± 0.6
CC1C=C(CBr)S1 | C/C=C/C(=S)CBr | 25.7 ± 0.5 | -4.6 ± 0.5
C#CC1=CCC1OC | C#C/C(C=C)=C\OC | 27.6 ± 0.3 | -10.5 ± 0.3
CCC1=C(CCN)OC1 | C=C(CC)C(=O)CCN | 28.4 ± 0.6 | -27.8 ± 0.6
O=C1C=CN=CC1O | O=C=C/C=N\C=C\O | 30.2 ± 0.6 | +20.5 ± 0.6
CC#CNC1=CC(C)C1 | C=C(/C=C/C)NC#CC | 34.3 ± 0.6 | -9.8 ± 0.6
C=C=C=C1CN1 | C=C=C=[C-][NH+]=C | 41.4 ± 0.5 | +23.3 ± 0.4
C/N=N\C1CC=C(N)S1 | C=C[C-](N)/[S+]=C\N=N/C | 50.6 ± 0.6 | +46.1 ± 0.6
C[Si]12CCCN1S2 | C[Si]1=S=NCCC1 | 58.2 ± 0.5 | +39.3 ± 0.5
CCNC1CP(C)C=C1C | C=P(C)=C/C(C)=C\NCC | 65.0 ± 2.1 | +45.5 ± 0.7